Lowest calculated barriers found (gas phase, no zero-point energy; reactants and products apart)

C#CCCN=N.C=C/C=N/C

| product | barrier (kcal/mol) | reaction energy (kcal/mol) |
|---|---|---|
| C#CCCNNC(C=C)N=C | 27.6 ± 0.8 | -7.2 ± 0.8 |


C[C@H](Cl)N1[C@@H]([SiH3])[C@H]1C

| product | barrier (kcal/mol) | reaction energy (kcal/mol) |
|---|---|---|
| C/C=C/N([SiH3])C(C)Cl | 54.5 ± 2.1 | -23.1 ± 0.6 |
| C/C(Cl)=N\C(C)C[SiH3] | 72.1 ± 2.1 | -15.0 ± 0.6 |


CC[C@H]1NCO[C@H]1NC

| product | barrier (kcal/mol) | reaction energy (kcal/mol) |
|---|---|---|
| CCC(/C=N/C)NCO | 48.2 ± 0.6 | 5.6 ± 0.6 |
| C=N[C@H](CC)[C@@H](O)NC | 56.5 ± 0.7 | 6.4 ± 0.6 |
| CC/C=N/COCNC | 105.6 ± 0.6 | 14.3 ± 0.6 |


C=C1CN1C#N.N[C@H]1C[C@@H]1S

| product | barrier (kcal/mol) | reaction energy (kcal/mol) |
|---|---|---|
| N#CN1C[C-]1C[NH2+][C@H]1C[C@@H]1S | 41.1 ± 0.8 | 29.8 ± 0.8 |
| C=C1CN1C(=N)N[C@H]1C[C@@H]1S | 43.2 ± 0.8 | -23.8 ± 0.8 |


COC(=C=C=S)C(C)CO

| product | barrier (kcal/mol) | reaction energy (kcal/mol) |
|---|---|---|
| C/C=C(\C=C=S)OC.C=O | 40.8 ± 0.7 | 19.4 ± 0.7 |
| CO[C@]1(C=C=S)OC[C@H]1C | 52.8 ± 0.7 | 3.9 ± 0.7 |
| C=O.CC(C#CC=S)CO | 60.3 ± 0.7 | 24.5 ± 0.7 |
| CSC#CC(=O)C(C)CO | 62.6 ± 0.8 | -8.3 ± 0.7 |
| COC1=CC(=S)OCC1C | 69.4 ± 0.7 | -32.5 ± 0.7 |
| COC1=C(C=S)OCC1C | 76.3 ± 2.1 | -11.0 ± 0.7 |
| C=[O+][C@H](C#C[S-])[C@@H](C)CO | 78.9 ± 2.1 | 59.6 ± 2.1 |
| C=CCO.COC#CC=S | 79.4 ± 0.7 | 48.8 ± 0.7 |
| C=O.CCC(=C=C=S)OC | 93.5 ± 0.7 | 19.1 ± 0.7 |


C[C@H](O)[C@@]1(Br)CC[C@@H](O)S1

| product | barrier (kcal/mol) | reaction energy (kcal/mol) |
|---|---|---|
| C[C@H](O)[C@@](S)(Br)CCC=O | 49.3 ± 0.7 | 12.8 ± 0.7 |
| C[C@H](O)[C@H]1S[C@H](O)C[C@H]1Br | 56.1 ± 0.7 | 3.6 ± 0.7 |
| C[C@H](O)[C@@](S)(Br)C/C=C\O | 72.0 ± 0.7 | 20.0 ± 0.7 |
| C=C[C@@]1(Br)CC[C@@H](O)S1.O | 74.1 ± 0.7 | 18.4 ± 0.7 |
| C[C@H](O)[C@@H](Br)CCC(O)=S | 74.8 ± 2.1 | 3.4 ± 0.7 |